Isomers, calculated energies in kJ/mol (gas phase, no zero-point energy; best shapes found; ±2 kJ/mol)

CC1CCSC1=O < C=C(C)C(=O)SC < CSCC(C)=C=O < CSC1=C(C)CO1 < CSC(O)=C1CC1 < C=C1CC1(O)SC
0, 75, 137, 223, 241, 255

PC1=C(CCl)BNC1 < P[C@@]12CNB[C@@H]1[C@H]2Cl < BN1CC(P)=CC1Cl < BNCC1=[PH]=C1CCl < BNCC(P)=C=CCl
0, 45, 60, 170, 182

NC(=O)c1ccc(N)s1 < N=C(O)c1ccc(N)s1 < NC(=O)C=C=CC(N)=S < N[C@@H]1C=C[C@@]2(NC2=O)S1 < N=C([O-])C1=[S+]C(N)=CC1
0, 49, 124, 229, 258

CCC(BO)C(C)=S < C=C(S)C(BO)CC < CC[C@@H]1BO[C@]1(C)S
0, 35, 69

C=C(F)N(C)C#CN < CN1C(=C=N)C1(C)F < C[N+]1=C(F)CC(N)=[C-]1 < C=C(F)N(C)[C]C=N
0, 18, 23, 55

CC#CC(=O)CN=N < CC#CC(C=O)N=N < C/C=C1/[C@H]2N=NO[C@@H]12 < CC#CC1C=NNO1 < C=C=C1[C@H]2NNO[C@@H]12
0, 21, 73, 105, 237

C=NC(C)(O)O < CC(=O)CNO < C=C(O)CNO < CC1(O)CN1O
0, 131, 175, 209

CCC(=N)C(C)(C)CC < CCC(=N)CCC(C)C < CCC1(N)CCC1(C)C
0, 1, 35

CC(C)C(=O)CN < CC(C)C(=N)CO < CC(C)=C(O)CN < CC(C)C1(O)CN1
0, 35, 36, 87

C=C(O)/C(=C/S)C(=S)CN < C=C(O)C1=CSC1(S)CN < C=C(O)/C(C=S)=C(\S)CN < C=C(O)C(C=S)C(=S)CN
0, 1, 7, 19